Lowest calculated barriers found (gas phase, electronic energies; products apart; closed-shell steps only)

{
  "reactant": "CNC1NCOP(N(C)C)S1",
  "reactions_kcal_mol": [
    {
      "product": "C/N=C\\NCOP(S)N(C)C",
      "barrier": 27.9,
      "reaction_energy": 12.6,
      "error": 0.8
    },
    {
      "product": "CN/C=[NH+]/COP([S-])N(C)C",
      "barrier": 33.7,
      "reaction_energy": 11.1,
      "error": 0.8,
      "type": "ring opening"
    },
    {
      "product": "CN.CN(C)P1OCN=CS1",
      "barrier": 56.0,
      "reaction_energy": 14.9,
      "error": 0.8,
      "type": "loss of methylamine"
    }
  ]
}

{
  "reactant": "C=C[C@@H](COCN)[C@H](C)N",
  "reactions_kcal_mol": [
    {
      "product": "C=C[C@@H](C=O)[C@H](C)N.CN",
      "barrier": 64.2,
      "reaction_energy": 8.3,
      "error": 0.7,
      "type": "loss of methylamine"
    }
  ]
}

{
  "reactant": "COCC1(F)CC1=S",
  "reactions_kcal_mol": [
    {
      "product": "C=C(COC)C(F)=S",
      "barrier": 41.9,
      "reaction_energy": -27.5,
      "error": 0.6
    },
    {
      "product": "COCC1(F)C=C1S",
      "barrier": 63.9,
      "reaction_energy": 4.0,
      "error": 0.6
    },
    {
      "product": "COCC1=CC1=S.F",
      "barrier": 64.1,
      "reaction_energy": 10.1,
      "error": 0.6,
      "type": "loss of hydrogen fluoride"
    },
    {
      "product": "CO/C=C1\\CC1=S.F",
      "barrier": 70.4,
      "reaction_energy": 10.8,
      "error": 0.6,
      "type": "loss of hydrogen fluoride"
    }
  ]
}

{
  "reactant": "CO/C(S)=C\\C1CC1",
  "reactions_kcal_mol": [
    {
      "product": "CO.S=C=CC1CC1",
      "barrier": 38.7,
      "reaction_energy": 19.2,
      "error": 0.6,
      "type": "loss of methanol"
    },
    {
      "product": "COC(=S)CC1CC1",
      "barrier": 45.0,
      "reaction_energy": -16.4,
      "error": 0.6,
      "type": "[1,3] hydrogen shift"
    },
    {
      "product": "CC(C(=O)S)C1CC1",
      "barrier": 54.6,
      "reaction_energy": -30.0,
      "error": 2.1,
      "type": "[1,3] shift of a group"
    },
    {
      "product": "C=C/C=C\\C(S)OC",
      "barrier": 60.4,
      "reaction_energy": -5.5,
      "error": 2.1
    },
    {
      "product": "COC#CC1CC1.S",
      "barrier": 78.4,
      "reaction_energy": 42.3,
      "error": 0.6,
      "type": "loss of hydrogen sulfide"
    }
  ]
}